Isomers, calculated energies in kcal/mol (electronic energies, gas phase; best shapes found; from a machine-learned potential, ±0.7 kcal/mol)

CC1=NS[C@H]2SCCC[C@H]12 < C=CC[C@@H]1C(C)=NS[C@H]1S < C=CCC/C(C)=N\SC=S < C=CCC(C=S)/C(C)=N\S
0, 13, 27, 36

CCCC(=O)C1=C([SiH2]C)S1 < C[SiH2]C1S/C1=C(\O)C1CC1 < CC/C=C(\O)C1=C([SiH2]C)S1
0, 1, 6